Calculated relative energies of isomers, kcal/mol (gas phase, no zero-point energy; best shapes found; ±0.6 kcal/mol)

| isomer | energy |
|---|---|
| C=C(CC)C(N)(O)N(C)N=O | 0.0 |
| C=C1CCN(O)N(C)C1(N)O | 3.6 |
| C=NC(N)(O)C(=C)CCNO | 6.2 |
| C=C(CCN=O)C(N)(O)NC | 10.3 |

| isomer | energy |
|---|---|
| C=CC1=C[CH+]C(C)=CC1CO | 0.0 |
| C/C=C1/C=CC(C)=CC1C=[OH+] | 3.3 |
| CC1=CC2C[OH+]CC=C2C=C1 | 10.1 |

| isomer | energy |
|---|---|
| C#CN1CCCCC1N | 0.0 |
| C=C=NCCCCC=N | 2.4 |
| C=C=NCCC/C=C\N | 2.6 |
| C#CNCCCCC=N | 18.1 |

| isomer | energy |
|---|---|
| C=NS/C=C(/C#N)C(=N)O | 0.0 |
| CN1NC(=O)C(C#N)=CS1 | 5.1 |
| C=NNC(=O)C(C#N)C=S | 12.0 |
| C/N=[NH+]/C(=O)/C(C#N)=C\[S-] | 30.6 |

| isomer | energy |
|---|---|
| C/N=C(/N)CCBr | 0.0 |
| N=C(CN)CCBr | 2.7 |
| NC1(CCBr)CN1 | 17.4 |
| [CH2-]/[NH+]=C(\N)CCBr | 39.3 |

| isomer | energy |
|---|---|
| O=C(F)C1=C(Cl)SCN1 | 0.0 |
| C=NO/C(F)=C/C(=S)Cl | 59.9 |
| C=NOC(F)=C=C(S)Cl | 86.1 |
| FC1=C=C(Cl)SCNO1 | 90.7 |